Calculated relative energies of isomers, kcal/mol (electronic energies, gas phase; best shapes found; machine-learned potential, ±0.5 kcal/mol)

C=C/C=C\C(=O)Br  0
BrC1=CC=CCO1  9
O=C=C/C=C\CBr  10

CCC1=C(C=O)CC1  0
CCC1CC=C1C=O  3
CCC1CCC1=C=O  5
C/C=C/CCC#CO  28

C=C1SC1(N)CC  0
C=C([S-])C(=[NH2+])CC  1
CCC1(N)CC1=S  16
CC[C@@]12C[C@]1(N)S2  19

NC(N)CCC=O  0
NC1CCCON1  31
N=CCCCON  47